Computed reactions, easiest found (electronic energies, gas phase; products apart; from a machine-learned potential, ±0.5 kcal/mol)

Reactions of C1CN2COC1N2
  C=O.[CH-]1CCN=[NH+]1   barrier 38.4 kcal/mol, ΔE 38.9 kcal/mol
  NN1CC=COC1   barrier 80.8 kcal/mol, ΔE 6.9 kcal/mol